Computed reactions, easiest found (gas phase, electronic energies; relative to separate molecules; products apart, ions in contact)

# CO.O=[N+]([O-])/C=C/CCl

| product | barrier (kcal/mol) | reaction energy (kcal/mol) |
|---|---|---|
| CO/C=C/CCl.O=NO | 50 ± 1 | -5 ± 1 |
| COC(CCCl)[N+](=O)[O-] | 54 ± 1 | -24 ± 1 |
| CO[N+](=O)/C=C/CCl.[OH-] | 82 ± 2 | +70 ± 2 |
| CO[N+]([O-])(O)/C=C/CCl | 94 ± 1 | +32 ± 1 |

# C=[N+]=[N-].CC(C)/C=C/CCl

| product | barrier (kcal/mol) | reaction energy (kcal/mol) |
|---|---|---|
| CC(C)[C@H]1N=NC[C@@H]1CCl | 19 ± 1 | -38 ± 1 |
| C=NN1[C@H](CCl)[C@H]1C(C)C | 29 ± 1 | -7 ± 1 |